Lowest calculated barriers found (gas phase, electronic energies; reactants and products apart; closed-shell steps only)

Start: CC1SON1C
→ CC([S-])[N+](C)=O: energy change -5 ± 1 kcal/mol   Ea = 19 ± 2 kcal/mol
→ CC1N(C)S1=O: energy change -38 ± 1 kcal/mol   Ea = 24 ± 2 kcal/mol
→ C/C=[N+](/C)O[S-]: energy change 12 ± 1 kcal/mol   Ea = 27 ± 1 kcal/mol
→ C/C=[S+]/O[N-]C: energy change 38 ± 2 kcal/mol   Ea = 46 ± 2 kcal/mol

Start: C/C(C#CO)=N/CO
→ CC(=C=CO)/N=C/O: energy change -17 ± 1 kcal/mol   Ea = 34 ± 1 kcal/mol
→ CC(=C\[C]O)/N=C/O: energy change 7 ± 1 kcal/mol   Ea = 41 ± 1 kcal/mol
→ C/C(C=C=O)=N/CO: energy change -33 ± 1 kcal/mol   Ea = 62 ± 1 kcal/mol
→ C=C(C#CO)NCO: energy change 4 ± 1 kcal/mol   Ea = 67 ± 1 kcal/mol

Start: C=C(NO)C(CN)/N=C\C
→ C=C([NH2+][O-])C(CN)/N=C\C: energy change 21 ± 1 kcal/mol   Ea = 52 ± 1 kcal/mol
→ C=C(NO)[C@@H]1CN[C@H](C)N1: energy change -8 ± 1 kcal/mol   Ea = 58 ± 1 kcal/mol
→ C=C(/C=N\CC)NO.C=N: energy change 27 ± 1 kcal/mol   Ea = 62 ± 1 kcal/mol

Start: CC1=C(C)CC(C)NC1
→ C=C(C)C(=C)C.CC=N: energy change 31 ± 1 kcal/mol   Ea = 58 ± 1 kcal/mol
→ C/C=C/C(C)=C(/C)CN: energy change 15 ± 1 kcal/mol   Ea = 66 ± 1 kcal/mol
→ C=CC/C(C)=C(/C)CN: energy change 21 ± 1 kcal/mol   Ea = 74 ± 1 kcal/mol
→ C.CC1=C(C)CN=CC1: energy change 14 ± 1 kcal/mol   Ea = 105 ± 1 kcal/mol

Start: O/N=C1/CCCPN1
→ C1=NCCCPN=1.O: energy change 3 ± 1 kcal/mol   Ea = 52 ± 1 kcal/mol
→ [O-]NC1=[NH+]PCCC1: energy change 11 ± 1 kcal/mol   Ea = 54 ± 1 kcal/mol
→ O[N-]C1CCCP=[NH+]1: energy change 47 ± 2 kcal/mol   Ea = 64 ± 2 kcal/mol
→ N=C(CCC=P)NO: energy change 36 ± 1 kcal/mol   Ea = 74 ± 1 kcal/mol
→ C=CC/C(=N/O)NP: energy change 26 ± 1 kcal/mol   Ea = 76 ± 1 kcal/mol
→ N=C(CCCP)N=O: energy change 47 ± 2 kcal/mol   Ea = 80 ± 1 kcal/mol
→ O[N-]C1=CCCP[NH2+]1: energy change 64 ± 1 kcal/mol   Ea = 84 ± 1 kcal/mol

Start: C[C@@H](S)[C@@](C)(P)CN
→ C[C@H](P)[C@](C)(S)CN: energy change -1 ± 1 kcal/mol   Ea = 61 ± 1 kcal/mol
→ C=CC(C)(P)CN.S: energy change 20 ± 1 kcal/mol   Ea = 64 ± 1 kcal/mol
→ CC(P)CN.CC=S: energy change 22 ± 1 kcal/mol   Ea = 74 ± 1 kcal/mol
→ C[C@@H](S)[C@](C)(N)CP: energy change -4 ± 1 kcal/mol   Ea = 90 ± 2 kcal/mol

Start: C#CC(CO)(CBr)P(C)Cl
→ C=C=C(CBr)P(C)Cl.C=O: energy change 16 ± 1 kcal/mol   Ea = 43 ± 1 kcal/mol
→ C=C=C(CO)CBr.C=PCl: energy change 25 ± 1 kcal/mol   Ea = 45 ± 1 kcal/mol
→ C#CC(CO)(CBr)P=C.Cl: energy change 43 ± 1 kcal/mol   Ea = 64 ± 1 kcal/mol
→ CP(Cl)C1(CO)C/C1=C\Br: energy change 2 ± 1 kcal/mol   Ea = 67 ± 2 kcal/mol

Start: CCC(C)O/C=N/C
→ C/C=C/C.CNC=O: energy change 5 ± 1 kcal/mol   Ea = 47 ± 1 kcal/mol
→ C=CCC.CNC=O: energy change 7 ± 1 kcal/mol   Ea = 49 ± 1 kcal/mol
→ C/N=C/O.C=CCC: energy change 19 ± 1 kcal/mol   Ea = 65 ± 1 kcal/mol
→ C/C=C\C.C/N=C/O: energy change 17 ± 1 kcal/mol   Ea = 66 ± 1 kcal/mol
→ CCCC.CN=C=O: energy change -4 ± 1 kcal/mol   Ea = 83 ± 2 kcal/mol

Start: C1=CSC=NO1.CN(N)P(C)O
→ CN(N)P(C)O/C=N\O/C=C\S: energy change -4 ± 1 kcal/mol   Ea = 51 ± 1 kcal/mol

Start: CC(F)C(=O)Br.C[Si]1=[NH+][CH-]CN1
→ C[C@@H](F)[C@](O)(Br)N1C[CH-][NH+]=[Si]1C: energy change -17 ± 1 kcal/mol   Ea = 27 ± 1 kcal/mol

Start: C=CCP.O/C=C1\CCN1
→ O=CC1(CCCP)CCN1: energy change -36 ± 1 kcal/mol   Ea = 27 ± 1 kcal/mol

Start: CCOCCCF
→ C=CCOCC.F: energy change 15 ± 1 kcal/mol   Ea = 63 ± 1 kcal/mol
→ C=CCF.CCO: energy change 19 ± 1 kcal/mol   Ea = 70 ± 1 kcal/mol
→ C=C.OCCCF: energy change 19 ± 1 kcal/mol   Ea = 73 ± 1 kcal/mol
→ C=COCC.CF: energy change 23 ± 1 kcal/mol   Ea = 96 ± 1 kcal/mol